[1,3] shift of a group: 10 computed examples (gas phase, electronic energies; closed-shell steps only)

barrier, reaction energy in kJ/mol
- N=C(CF)OC(=O)F → O=C(F)NC(=O)CF: 97 ± 2, -81 ± 2
- C=N[C@H]1C(=S)[C@@H]1C → CC1C=NCC1=S: 154 ± 9, -169 ± 2
- FC1=COCS1 → FC(=S)C1CO1: 225 ± 2, 25 ± 2
- C/C(=C/B(O)O)CO → C=C(C)C(O)B(O)O: 235 ± 2, 4 ± 2
- CC1=CC(=O)OC=CO1 → CC1=CC(=O)C(C=O)O1: 241 ± 2, -51 ± 2
- C/C=C\C(F)F → CC(F)/C=C/F: 281 ± 2, 22 ± 2
- C=C(C)C(F)F → C/C(=C\F)CF: 294 ± 2, 35 ± 2
- CCC1=CC(C)CN1 → CCC(=N)[C@H]1C[C@@H]1C: 311 ± 9, 51 ± 2
- CO/C(C)=C/CO → CC(=O)C(C)CO: 313 ± 1, -100 ± 1
- CCC#CCCCF → C=C=C(C)CCCF: 353 ± 9, 4 ± 2